Lowest calculated barriers found (electronic energies, gas phase; products apart; closed-shell steps only; machine-learned potential)

reactant: N[SiH]1CC/C1=N/C#CF
product: N[Si]1=C(F)[C]N=CCC1
barrier: 55.9 ± 0.6 kcal/mol
reaction energy: -5.6 ± 0.7 kcal/mol

reactant: CC(O)/C(N)=C(\Cl)C=O
product: CC(O)C(=N)/C(Cl)=C\O
barrier: 9.4 ± 0.6 kcal/mol
reaction energy: 6.6 ± 0.6 kcal/mol

reactant: CNC=C=C(C#N)NN
product: CN/C=C\[C-](C#N)[NH+]=N
barrier: 28.0 ± 0.6 kcal/mol
reaction energy: -12.4 ± 0.7 kcal/mol

reactant: CNC=C=C(C#N)NN
product: C/N=C/C1=C(NN)C1=N
barrier: 54.1 ± 0.7 kcal/mol
reaction energy: 18.1 ± 0.6 kcal/mol

reactant: CNC=C=C(C#N)NN
product: CNC=C=C=C=N.N=N
barrier: 59.6 ± 0.6 kcal/mol
reaction energy: 49.9 ± 0.6 kcal/mol

reactant: CCC(=N)/C(N)=C\CN
product: CCC1(N)NCC=C1N
barrier: 43.5 ± 0.7 kcal/mol
reaction energy: -12.1 ± 0.6 kcal/mol

reactant: CCC(=N)/C(N)=C\CN
product: CCC(=N)C(=N)CCN
barrier: 61.8 ± 0.6 kcal/mol
reaction energy: -5.3 ± 0.6 kcal/mol

reactant: CCC(=N)/C(N)=C\CN
product: CCC(=N)[C@H](N)[C@@H]1CN1
barrier: 84.8 ± 0.6 kcal/mol
reaction energy: 11.6 ± 0.6 kcal/mol

reactant: CCC1(F)OCNC(=O)O1
product: CCC1(F)OCN=C(O)O1
barrier: 47.4 ± 0.7 kcal/mol
reaction energy: 9.3 ± 0.7 kcal/mol

reactant: CCC1(F)OCNC(=O)O1
product: CCC(=O)OCNC(=O)F
barrier: 50.7 ± 0.7 kcal/mol
reaction energy: -10.4 ± 0.7 kcal/mol

reactant: CCC1(F)OCNC(=O)O1
product: O[C@]12CC[C@](F)(OCN1)O2
barrier: 86.3 ± 0.7 kcal/mol
reaction energy: 14.0 ± 0.7 kcal/mol

reactant: CCC(C)(CC)N=N
product: C=C.CC/C(C)=N/N
barrier: 48.6 ± 0.6 kcal/mol
reaction energy: 19.8 ± 0.6 kcal/mol

reactant: CCC(C)(CC)N=N
product: C=C.CC/C(C)=N\N
barrier: 49.7 ± 0.6 kcal/mol
reaction energy: 20.6 ± 0.6 kcal/mol

reactant: CCC(C)(CC)N=N
product: C=C(CC)CC.N=N
barrier: 64.8 ± 0.6 kcal/mol
reaction energy: 25.9 ± 0.6 kcal/mol

reactant: CCC(C)(CC)N=N
product: CC.CCC(C)=[N+]=[N-]
barrier: 71.1 ± 0.6 kcal/mol
reaction energy: 18.5 ± 0.6 kcal/mol

reactant: C[C@H]1OC[C@@]1(C)/C(Cl)=C/N
product: C=COC/C(C)=C(\Cl)CN
barrier: 59.7 ± 0.7 kcal/mol
reaction energy: 6.7 ± 0.7 kcal/mol

reactant: CC(=C=S)/C(C)=C(/O)F
product: CC1=C(C)C(O)(F)C1=S
barrier: 29.2 ± 0.6 kcal/mol
reaction energy: -10.6 ± 0.6 kcal/mol

reactant: CC(=C=S)/C(C)=C(/O)F
product: CC(=C=O)C(C)=C=S.F
barrier: 49.0 ± 0.6 kcal/mol
reaction energy: 8.8 ± 0.6 kcal/mol

reactant: CC(=C=S)/C(C)=C(/O)F
product: CC(=C=S)C(C)C(=O)F
barrier: 58.1 ± 0.6 kcal/mol
reaction energy: -20.1 ± 0.6 kcal/mol

reactant: CC(=C=S)/C(C)=C(/O)F
product: C/C(=C1/CC1=S)C(O)F
barrier: 68.8 ± 2.1 kcal/mol
reaction energy: 20.5 ± 0.6 kcal/mol